Lowest calculated barriers found (electronic energies, gas phase; products apart; closed-shell steps only; machine-learned potential)

product, barrier, reaction energy (eV)

Reactions of COC(=O)CC(OC)OC
CO/C(O)=C/C(OC)OC	3.32 ± 0.02	1.06 ± 0.02
COC.COC(=O)CC=O	3.39 ± 0.02	0.61 ± 0.02
C.C=COC.C=O.O=C=O	4.06 ± 0.02	0.81 ± 0.02
C.COC(=O)CC(=O)OC	4.21 ± 0.02	-0.76 ± 0.02
C=O.COC(C[C]O)OC	4.70 ± 0.02	3.87 ± 0.02
Reactions of BrC1=C2CSN(C1)O2
[O-]C1=C(Br)CN=[S+]C1	0.45 ± 0.03	-1.73 ± 0.09
Reactions of COC1=C(F)CCOC1
C=C(F)C(=C)OC.C=O	2.39 ± 0.03	1.05 ± 0.03
CC1(F)CCOCC1=O	2.65 ± 0.09	-1.08 ± 0.03
C=C/C(F)=C(\CO)OC	3.33 ± 0.03	0.51 ± 0.03
COC1=C=CCOC1.F	3.79 ± 0.03	2.06 ± 0.03
Reactions of N[C@H](S)[C@H]1CCSN1
[NH3+][C@H]([S-])[C@H]1CCSN1	1.28 ± 0.02	0.78 ± 0.02
N=CC1CCSN1.S	2.19 ± 0.03	0.81 ± 0.02
NSC/C=C\C(N)S	3.60 ± 0.02	0.60 ± 0.02
Reactions of C=NN1C[C@H]1[C@@](N)(F)C(=O)[SiH3]
C=NN1CC1C(=N)C(=O)[SiH3].F	2.02 ± 0.03	0.46 ± 0.03
Reactions of COC(Cc1cccs1)(OC)C(C)=O
C=C1SC=CC1OC(C)=C(OC)OC	2.78 ± 0.04	1.97 ± 0.04
COC1(OC)C=C2SC=C[C@H]2O[C@@H]1C	3.29 ± 0.04	1.05 ± 0.04
C#CCC(=S)CC(OC)(OC)C(C)=O	3.93 ± 0.04	2.23 ± 0.04
C=C=CC(=S)CC(OC)(OC)C(C)=O	4.67 ± 0.04	2.05 ± 0.04